Calculated reactions, lowest barriers found (gas phase, no zero-point energy; reactants and products apart; closed-shell steps only)

Reactant: C=C(C)CS.NO
Product: CC(C)(CS)NO
Barrier: 52 ± 1 kcal/mol
Reaction energy: -22 ± 1 kcal/mol

Reactant: C=C(C)CS.NO
Product: CC(CS)CON
Barrier: 54 ± 1 kcal/mol
Reaction energy: -14 ± 1 kcal/mol

Reactant: C=C(C)CS.NO
Product: CC(CS)CNO
Barrier: 57 ± 1 kcal/mol
Reaction energy: -18 ± 1 kcal/mol

Reactant: BO.OCCS
Product: OCCS[BH2-][OH2+]
Barrier: 20 ± 1 kcal/mol
Reaction energy: -4 ± 1 kcal/mol

Reactant: BO.OCCS
Product: OBOCCS.[H][H]
Barrier: 23 ± 1 kcal/mol
Reaction energy: -29 ± 1 kcal/mol

Reactant: BO.OCCS
Product: OBC(O)CS.[H][H]
Barrier: 43 ± 1 kcal/mol
Reaction energy: 1 ± 1 kcal/mol

Reactant: C=CC=C.COC(=O)CS
Product: C=C=CCOC(CS)OC
Barrier: 71 ± 1 kcal/mol
Reaction energy: 28 ± 1 kcal/mol

Reactant: COC1(O)COC1=N
Product: CO.N=C1OCC1=O
Barrier: 46 ± 1 kcal/mol
Reaction energy: 15 ± 1 kcal/mol

Reactant: COC1(O)COC1=N
Product: C=C(O)OC.N=C=O
Barrier: 57 ± 1 kcal/mol
Reaction energy: -12 ± 1 kcal/mol

Reactant: COC1(O)COC1=N
Product: COC(=O)COC=N
Barrier: 58 ± 1 kcal/mol
Reaction energy: -26 ± 1 kcal/mol

Reactant: COC1(O)COC1=N
Product: COC(=N)C(=O)OC
Barrier: 61 ± 2 kcal/mol
Reaction energy: -25 ± 1 kcal/mol

Reactant: COC1(O)COC1=N
Product: COC(O)(C#N)CO
Barrier: 69 ± 1 kcal/mol
Reaction energy: -12 ± 1 kcal/mol

Reactant: COC1(O)COC1=N
Product: C=O.NC1=C(O)CO1
Barrier: 71 ± 1 kcal/mol
Reaction energy: 37 ± 1 kcal/mol

Reactant: COC1(O)COC1=N
Product: COC(O)COC#N
Barrier: 89 ± 1 kcal/mol
Reaction energy: 2 ± 1 kcal/mol

Reactant: C=COC.N#CCCS
Product: COC(C)SCCC#N
Barrier: 39 ± 1 kcal/mol
Reaction energy: -22 ± 1 kcal/mol

Reactant: C=COC.N#CCCS
Product: COC(C)N=C=CCS
Barrier: 43 ± 1 kcal/mol
Reaction energy: 5 ± 1 kcal/mol

Reactant: C=COC.N#CCCS
Product: COCCN=C=CCS
Barrier: 55 ± 1 kcal/mol
Reaction energy: 12 ± 1 kcal/mol

Reactant: C=COC(CNC)/C(Cl)=N/C
Product: CNC/C=C(\Cl)N(C)CC=O
Barrier: 47 ± 1 kcal/mol
Reaction energy: 0 ± 1 kcal/mol

Reactant: C=COC(CNC)/C(Cl)=N/C
Product: C=CO.C=N/C(Cl)=C/CNC
Barrier: 89 ± 1 kcal/mol
Reaction energy: 19 ± 1 kcal/mol

Reactant: C=COC(CNC)/C(Cl)=N/C
Product: C/N=C(\Cl)C(=O)CNC.C=C
Barrier: 102 ± 1 kcal/mol
Reaction energy: 7 ± 1 kcal/mol